Lowest calculated barriers found (gas phase, electronic energies; relative to the pair in contact; products in contact; closed-shell steps only; machine-learned potential)

{"reactant": "C=C1C=CC(=[O+]C)C=C1.O", "reactions_kcal_mol": [{"product": "COC1=CC(O)C(C)=C[CH+]1", "barrier": 60.9, "reaction_energy": 25.7, "error": 0.4, "type": "addition"}, {"product": "COC1(O)C=C[C+](C)C=C1", "barrier": 65.5, "reaction_energy": 29.2, "error": 0.5, "type": "addition"}]}
{"reactant": "C/N=C/c1ccc(N)cc1.C=[N+]([O-])[O-]", "reactions_kcal_mol": [{"product": "CN(C=C1C=CC(=[NH2+])C=C1)CN([O-])[O-]", "barrier": 26.9, "reaction_energy": 23.3, "error": 1.0, "type": "addition"}]}
{"reactant": "C#CCCl.C=[N+]([O-])[O-]", "reactions_kcal_mol": [{"product": "C=C=CC[N+](=O)[O-].[Cl-]", "barrier": 14.4, "reaction_energy": -38.6, "error": 0.6}, {"product": "C[N+](=O)[O-].[C-]#CCCl", "barrier": 16.5, "reaction_energy": 9.3, "error": 0.6, "type": "hydrogen transfer between molecules"}]}